Calculated reaction energies (electronic energies, gas phase; products apart; ±3 kJ/mol)

reaction, reaction energy (kJ/mol)
C=CC1=CSC(F)(Cl)C1 >> F[C@]1(Cl)CC2=CC[C@@H]2S1  +90
C=CC1=CSC(F)(Cl)C1 >> C=Cc1csc(Cl)c1.F  -12
C=CC1=CSC(F)(Cl)C1 >> C=CC1=C[SH+]C(F)(Cl)[CH-]1  +245
C=CC1=CSC(F)(Cl)C1 >> C=C/C(C=S)=C/C(F)Cl  +90
C=CC1=CSC(F)(Cl)C1 >> C=CC(C=S)/C=C(/F)Cl  +117
C=CC1=CSC(F)(Cl)C1 >> C=CC(C=S)/C=C(\F)Cl  +117